Easiest reactions found, calculated (gas phase, no zero-point energy; relative to the pair in contact; products in contact)

**C=C[O-].S=C=S**
  C=COC(=S)[S-]   energy change -22 ± 1 kcal/mol, Ea = 1 ± 1 kcal/mol  (addition)
  O=CCC(=S)[S-]   energy change -35 ± 1 kcal/mol, Ea = 2 ± 1 kcal/mol  (addition)
  O/C=C\S[C-]=S   energy change 17 ± 1 kcal/mol, Ea = 57 ± 1 kcal/mol  (addition)
  O/C=C\S[C][S-]   energy change 13 ± 1 kcal/mol, Ea = 60 ± 1 kcal/mol  (addition)

**CC(=O)[O-].S=C=S**
  CC(=O)OC(=S)[S-]   energy change -7 ± 1 kcal/mol, Ea = 5 ± 1 kcal/mol  (addition)
  CC(=S)[S-].O=C=O   energy change -21 ± 1 kcal/mol, Ea = 43 ± 1 kcal/mol  (substitution at carbon)
  O=C(O)CC(=S)[S-]   energy change -24 ± 1 kcal/mol, Ea = 54 ± 1 kcal/mol  (addition)

**O=N[O-].S=C=S**
  O=NOC(=S)[S-]   energy change 0 ± 1 kcal/mol, Ea = 9 ± 1 kcal/mol  (addition)
  O=S=C=S.[N-]=O   energy change 35 ± 2 kcal/mol, Ea = 50 ± 1 kcal/mol  (substitution at oxygen)

**S=C=S.[C-]#N**
  N#CC(=S)[S-]   energy change -31 ± 1 kcal/mol, Ea = 6 ± 1 kcal/mol  (addition)
  [C-]#[N+]C(=S)[S-]   energy change -9 ± 1 kcal/mol, Ea = 9 ± 1 kcal/mol  (addition)
  N#CS[C][S-]   energy change 12 ± 1 kcal/mol, Ea = 13 ± 1 kcal/mol  (addition)

**C=CCC=C.C=[N+]([O-])[O-]**
  C=C[CH-]C=C.C[N+](=O)[O-]   energy change 8 ± 1 kcal/mol, Ea = 22 ± 1 kcal/mol  (hydrogen transfer between molecules)